Calculated reactions, lowest barriers found (gas phase, electronic energies; products apart; closed-shell steps only)

Reactions of CC(C)[C@H]1N[C@@H]1C#N
* CC(C)/C(N)=C\C#N, ΔE -21.3 ± 0.6 kcal/mol; Ea = 60.0 ± 2.1 kcal/mol
* CC(C)/C=N/CC#N, ΔE -10.0 ± 0.6 kcal/mol; Ea = 72.6 ± 0.6 kcal/mol
* CC(C)C1C=N1.[C-]#[NH+], ΔE +52.9 ± 0.6 kcal/mol; Ea = 83.4 ± 0.6 kcal/mol

---

Reactions of N[C@H]1N[C@H]1B(O)O
* [NH2+]=CNC=[B-](O)O, ΔE +9.0 ± 0.5 kcal/mol; Ea = 44.7 ± 0.5 kcal/mol

---

Reactions of C#C[C@H]1N[C@H]1CCl
* C=C=CN/C=C/Cl, ΔE -7.8 ± 0.5 kcal/mol; Ea = 46.7 ± 0.5 kcal/mol
* C=C=CN/C=C\Cl, ΔE -11.4 ± 0.5 kcal/mol; Ea = 48.0 ± 0.5 kcal/mol
* ClCC1C2[C-]=C[NH+]21, ΔE +66.1 ± 0.5 kcal/mol; Ea = 67.3 ± 0.5 kcal/mol
* C#CC(N)/C=C/Cl, ΔE -6.9 ± 0.5 kcal/mol; Ea = 69.9 ± 0.5 kcal/mol
* C#CC/N=C/CCl, ΔE -9.5 ± 0.5 kcal/mol; Ea = 70.6 ± 0.5 kcal/mol
* C#CC1NC1=C.Cl, ΔE +26.9 ± 0.5 kcal/mol; Ea = 74.7 ± 0.5 kcal/mol

---

Reactions of CC(=O)N[C@H]1N[C@@H]1C(C)(C)C
* CC(=O)/N=C/C(N)C(C)(C)C, ΔE -4.0 ± 0.8 kcal/mol; Ea = 55.3 ± 2.1 kcal/mol
* CC(=O)N/C=N/CC(C)(C)C, ΔE -11.8 ± 0.8 kcal/mol; Ea = 63.6 ± 0.8 kcal/mol
* CC(=O)NCC(=N)C(C)(C)C, ΔE -17.8 ± 0.8 kcal/mol; Ea = 66.4 ± 0.8 kcal/mol
* CC(=O)NC(=N)CC(C)(C)C, ΔE -22.6 ± 0.8 kcal/mol; Ea = 66.5 ± 2.1 kcal/mol
* CC(=O)NC(C=N)C(C)(C)C, ΔE -15.7 ± 0.8 kcal/mol; Ea = 73.2 ± 0.9 kcal/mol
* C.CC(C)(C)[C@H]1N[C@@H]1N=C=O, ΔE +16.1 ± 0.8 kcal/mol; Ea = 87.7 ± 0.8 kcal/mol

---

Reactions of CC(=O)N[C@H]1N[C@H]1CO
* C/C([O-])=N/[C@H]1[NH2+][C@H]1CO, ΔE +29.8 ± 0.6 kcal/mol; Ea = 46.8 ± 0.6 kcal/mol
* CC(=N)OC(C=N)CO, ΔE +7.5 ± 0.6 kcal/mol; Ea = 57.1 ± 0.6 kcal/mol
* CC(=O)/N=C/C(N)CO, ΔE -2.9 ± 0.6 kcal/mol; Ea = 57.4 ± 2.1 kcal/mol
* CC(=O)NCC(=N)CO, ΔE -15.1 ± 0.7 kcal/mol; Ea = 59.4 ± 2.1 kcal/mol
* CC(=O)N/C=N/CCO, ΔE -14.4 ± 0.6 kcal/mol; Ea = 65.6 ± 0.7 kcal/mol
* CC(N)=O.OCC1C=N1, ΔE +32.3 ± 0.7 kcal/mol; Ea = 79.0 ± 0.7 kcal/mol
* C.O=C=N[C@H]1N[C@H]1CO, ΔE +20.6 ± 0.6 kcal/mol; Ea = 89.9 ± 0.6 kcal/mol

---

Reactions of O=C(O)C[C@H]1N[C@H]1CF
* O=C(O)C[CH-]/[NH+]=C\CF, ΔE +17.9 ± 0.6 kcal/mol; Ea = 46.9 ± 0.7 kcal/mol
* NC(/C=C/C(=O)O)CF, ΔE -12.2 ± 0.6 kcal/mol; Ea = 55.8 ± 0.6 kcal/mol
* NC(/C=C/F)CC(=O)O, ΔE -9.9 ± 0.6 kcal/mol; Ea = 71.6 ± 0.6 kcal/mol
* C[C@H]1N[C@H]1CF.O=C=O, ΔE -5.8 ± 0.6 kcal/mol; Ea = 77.1 ± 0.6 kcal/mol
* O.O=C=C[C@H]1N[C@H]1CF, ΔE +36.5 ± 0.6 kcal/mol; Ea = 80.1 ± 0.6 kcal/mol

---

Reactions of CN(C)[C@H]1N[C@@H]1c1ccc(C(F)(F)F)cc1
* CN(C)/C=C(\N)c1ccc(C(F)(F)F)cc1, ΔE -18.4 ± 1.1 kcal/mol; Ea = 60.2 ± 1.1 kcal/mol

---

Reactions of N[C@H]1N[C@@H]1c1cccs1
* N[CH-]/[NH+]=C/c1cccs1, ΔE +15.2 ± 0.7 kcal/mol; Ea = 32.4 ± 0.6 kcal/mol
* N[CH-]/[NH+]=C\c1cccs1, ΔE +15.5 ± 0.6 kcal/mol; Ea = 47.8 ± 2.1 kcal/mol
* N=CC(N)c1cccs1, ΔE -12.5 ± 0.6 kcal/mol; Ea = 50.6 ± 2.1 kcal/mol
* N=C(N)/C=C1\CC=CS1, ΔE -10.6 ± 0.6 kcal/mol; Ea = 69.9 ± 0.6 kcal/mol
* N=CNCc1cccs1, ΔE -18.5 ± 0.6 kcal/mol; Ea = 83.1 ± 0.7 kcal/mol
* N[C@@H]1C=C2C=C[C@H](N1)S2, ΔE +46.1 ± 0.6 kcal/mol; Ea = 83.7 ± 0.7 kcal/mol